Computed reactant, transition state and product (gas phase, no zero-point energy; ±2 kJ/mol)

C=C(N)/C(Cl)=C(/C)Br → CC(=N)/C(Cl)=C(/C)Br ([1,3] hydrogen shift)

15
reactant, positions in Å
C -1.946 -0.064 -1.048
C -0.662 -0.438 -1.070
N 0.018 -0.876 -2.208
C 0.171 -0.370 0.149
Cl 0.816 -1.929 0.620
C 0.488 0.702 0.882
C 1.309 0.741 2.126
Br -0.110 2.415 0.341
H -2.385 0.328 -0.146
H -2.556 -0.115 -1.940
H 0.737 -1.554 -2.015
H -0.593 -1.195 -2.943
H 2.138 1.436 1.996
H 0.705 1.101 2.956
H 1.700 -0.243 2.368

15
transition state, 268 kJ/mol above the reactant
C -1.736 0.156 -1.482
C -0.453 -0.396 -1.126
N -0.046 -1.050 -2.200
C 0.312 -0.379 0.130
Cl 1.127 -1.888 0.451
C 0.469 0.627 1.001
C 1.256 0.614 2.266
Br -0.306 2.306 0.622
H -2.093 1.098 -1.092
H -2.486 -0.631 -1.486
H 0.551 -1.872 -2.086
H -1.121 -0.521 -2.695
H 2.083 1.321 2.196
H 0.621 0.931 3.093
H 1.649 -0.375 2.475

15
product, -15 kJ/mol relative to the reactant
C -1.911 -0.579 -1.330
C -0.437 -0.327 -1.278
N 0.216 -0.066 -2.340
C 0.203 -0.405 0.069
Cl 0.234 -2.021 0.712
C 0.706 0.606 0.782
C 1.346 0.548 2.125
Br 0.583 2.357 0.062
H -2.432 0.210 -0.786
H -2.158 -1.527 -0.852
H 1.199 0.093 -2.125
H -2.241 -0.588 -2.365
H 2.330 1.015 2.088
H 0.745 1.102 2.846
H 1.448 -0.480 2.459

Changing bonds at start, saddle and product (Å; atoms numbered as listed): N3–H12 1.01, 1.30, 2.51; C1–H12 2.59, 1.52, 1.09